Loss of isocyanic acid, calculated (gas phase, electronic energies; products apart; closed-shell steps only; ±0.7 kcal/mol)

barrier, reaction energy in kcal/mol
NC(=O)CC(=O)C(F)(F)F → C=C(O)C(F)(F)F.N=C=O: 44.3, 22.7
CC1(C)CC1OC#N → CC1(C)C=C1.N=C=O: 49.0, 17.7
CC(=O)NC(=O)CC(N)=O → C=C(O)NC(C)=O.N=C=O: 52.0, 31.9
NC(=O)CC(=O)C(F)(F)F → CC(=O)C(F)(F)F.N=C=O: 79.8, 13.7
COCC(=O)CC(N)=O → COCC(C)=O.N=C=O: 84.0, 15.8
CC(=O)NC(=O)CC(N)=O → CC(=O)NC(C)=O.N=C=O: 89.5, 14.8
C[Si](C)(C)C(=O)CC(=O)C(N)=O → C[Si](C)(C)C(=O)CC=O.N=C=O: 102.8, 22.6